Isomers by computed energy, kJ/mol (gas phase, no zero-point energy; best shapes found; machine-learned potential, ±3 kJ/mol)

CC1=N[C@H]2CC[C@@H]1O2  0
CC1=NC=CCC1O  16
C=C1N=CCCC1O  21
C=C1N[C@H]2CC[C@@H]1O2  29
C=C(C=O)/N=C\CC  67
C=C/N=C\CCC=O  88
C=C=NCCCC=O  109

CC(C)C1(F)CCC(=N)C1  0
CC(C)C1(F)C=C(N)CC1  2
CCC(F)(C=C=N)C(C)C  118

CN(C)C1=NC(=O)CC1  0
CN(C)C(=O)CCC#N  16
CN(C)/C(O)=C/CC#N  116
CN(C)C(=O)CC=C=N  137
CN1CC1(O)CCC#N  153
C[NH+](C)/C([O-])=C/CC#N  168
CN(C)C(=O)C1CC1=N  175

CC#CC#[N+][BH-](C=O)CC  0
CC#CC1=NOCB1CC  69
C=C=C=C1NOCB1CC  183